Easiest reactions found, calculated (gas phase, electronic energies; products apart; ±3 kJ/mol)

# C=CC(CO)C(=O)C=N
→ C/C=C/C(=O)C=N.C=O: barrier 179 kJ/mol, ΔE = 60 kJ/mol
→ C=C/C(CO)=C1/OC1N: barrier 196 kJ/mol, ΔE = 96 kJ/mol
→ C=CC(=C)C(=O)C=N.O: barrier 254 kJ/mol, ΔE = 38 kJ/mol
→ C[C@@H]1OC[C@H]1C(=O)C=N: barrier 296 kJ/mol, ΔE = 20 kJ/mol
→ C=CC(CO)C(O)=C=N: barrier 299 kJ/mol, ΔE = 97 kJ/mol
→ N=CC(=O)C1CCOC1: barrier 321 kJ/mol, ΔE = -42 kJ/mol
→ C=CCC(=O)C=N.C=O: barrier 375 kJ/mol, ΔE = 84 kJ/mol